Isomers by computed energy, eV (electronic energies, gas phase; best shapes found)

OC1CC(Cl)=CCC1=S < C=CC(=S)CCC(=O)Cl < S=C1CC[C@@]2(Cl)C[C@@H]1O2 < C=C(Cl)CCC(=S)C=O
0.00, 0.11 ± 0.03, 0.58 ± 0.03, 0.69 ± 0.03

C#COc1cncnc1 < C#COC1=CC(=N)N=C1 < C#COC(=C)/C=N\C#N < C#COC1=CN=C=NC1 < C#COC1C=N[C]N=C1
0.00, 0.90 ± 0.03, 1.32 ± 0.03, 2.84 ± 0.03, 3.45 ± 0.03

O=CC1=C(Br)CC(F)S1 < O=CC(Br)=C=CC(F)S < O/C=C(/Br)C#CC(F)S < FC(S)/C=C1\OC=C1Br
0.00, 1.57 ± 0.03, 1.90 ± 0.03, 2.29 ± 0.03

NC(=O)CC(O)O < N=C(O)CC(O)O < N/C(O)=C\C(O)O < N[C@@]1(O)C[C@@H](O)O1
0.00, 0.60 ± 0.02, 1.08 ± 0.02, 1.19 ± 0.02

CC1=C[C@H]2[C@H](O)NC[C@H]2S1 < CC1=C[C@@H](C=O)[C@@H](CN)S1 < CC(=S)CC(C=O)/C=C\N < CC(=S)/C=C(/C=O)CCN < C/C(=C/C=C/O)S/C=C\N < CC1=[S+]C(CN)/C(=C/[O-])C1
0.00, 0.30 ± 0.03, 0.76 ± 0.03, 0.85 ± 0.03, 1.02 ± 0.03, 2.51 ± 0.09

C=C/N=C(\C=S)N=C=S < S=C=NC(=C=S)N1CC1 < S=C1N=C(N2CC2)C1=S < C=[N+]1CC([S-])=NC1=C=S < N#CSSC#CN1CC1
0.00, 1.10 ± 0.03, 1.27 ± 0.03, 1.45 ± 0.09, 1.81 ± 0.03